[R]c1ccc[nH]1 with vinyl alcohol (addition): computed barriers against R (electronic energies, gas phase; relative to separate molecules; lowest routes found; from a machine-learned potential, ±0.7 kcal/mol)

R = hydroxy: C=CO.Oc1ccc[nH]1 → O=CCC1CC=C(O)N1

| R | barrier (kcal/mol) | reaction energy (kcal/mol) |
|---|---|---|
| methoxy | 33.7 | -13.0 |
| hydroxy | 34.3 | -12.4 |
| amino | 34.8 | -14.3 |
| fluoro | 35.7 | -14.5 |
| bromo | 36.6 | -11.6 |
| cyanomethyl | 36.8 | -9.6 |
| trifluoromethoxy | 37.0 | -11.3 |
| methylthio | 37.1 | -9.7 |
| methoxycarbonyl | 38.5 | -3.4 |